Ring closure (ring of 6), calculated (electronic energies, gas phase; closed-shell steps only; machine-learned potential)

(reaction energy, barrier; kJ/mol)
CN/C(C#CC(=N)N)=C\F | CNC1=C=C=C([NH-])[NH2+]C1F | +278 ± 3 | 297 ± 3
C=C/C=N\C(C)(C)N | CC1(C)[N-]C=CC[NH2+]1 | +87 ± 2 | 128 ± 2
NC#C/N=N\C(=O)C1NCS1 | NC1=C=NN=C(C2NCS2)O1 | +16 ± 3 | 124 ± 4
C=NC1=CC=C=CC1 | C1=CC2=NCC1=CC2 | +284 ± 2 | 350 ± 9
C=C(Br)/C(F)=N\C#CCl | FC1=C(Br)CC(Cl)=C=N1 | +17 ± 3 | 134 ± 3
CN/C(C#CC(=N)N)=C\F | CNC1=C=C=C(N)NC1F | +141 ± 3 | 226 ± 3